Calculated reaction energies (gas phase, no zero-point energy; reactants and products apart; ±0.7 kcal/mol)

reaction, reaction energy (kcal/mol)
C#CC(=O)OC(=C)NO -> O=C=C=CCC(=O)NO | -17.9
C#CC(=O)OC(=C)NO -> C#CC(=O)O.C#CNO | 35.9
C#CC(=O)OC(=C)NO -> C#CC(=O)O/C(C)=N\O | -15.3
C#CC(=O)OC(=C)NO -> C#CC1(O)OCC(=N)O1 | -41.6
CP1CC1C#N.ClC1=CCN=N1 -> CP1C[C@@H]1C1=N[C@H]2CN1N=C2Cl | -1.6
CP1CC1C#N.ClC1=CCN=N1 -> CP1C[C@@]1(C#N)[C@H]1CNN=C1Cl | -25.0
CP1CC1C#N.ClC1=CCN=N1 -> CP1[C@@H]([C@H]2CNN=C2Cl)[C@@H]1C#N | -25.0
CP1CC1C#N.ClC1=CCN=N1 -> CP1[C@@H]([C@H]2CNN=C2Cl)[C@H]1C#N | -25.0
CP1CC1C#N.ClC1=CCN=N1 -> CP1C[C@@]1(C#N)[C@H]1CN=N[C@@H]1Cl | -21.2
CCN(OC(C)=N)C(C)C -> C/C=N/C(C)C.CC(N)=O | -33.8
CCN(OC(C)=N)C(C)C -> CC(N)=O.CCN=C(C)C | -32.9
CCN(OC(C)=N)C(C)C -> CC(=N)O.CCN=C(C)C | -22.3
CCN(OC(C)=N)C(C)C -> C/C=N/C(C)C.CC(=N)O | -23.2
CCN(OC(C)=N)C(C)C -> C=C=N.CCN(O)C(C)C | 39.6
CCN(OC(C)=N)C(C)C -> CC(=N)CCN(O)C(C)C | 4.4